Addition, calculated barrier and reaction energy (gas phase, electronic energies; relative to separate molecules; closed-shell steps only; machine-learned potential)

(barrier, reaction energy; eV)
C=P(C)(C)C.[N-]=[N+]=CO>>CP(C)(C)(C)OC=[N+]=[N-]  -0.51 ± 0.03  -1.20 ± 0.03
C=P(C)(C)C.[N-]=[N+]=C[SiH3]>>C[P+](C)(C)C/N=N\C=[SiH3-]  0.36 ± 0.03  -0.10 ± 0.03
FC1=CCN1.Oc1nc(O)c(F)o1>>O=c1oc(F)c(O)n1C1(F)CCN1  0.61 ± 0.04  -1.71 ± 0.04
N#CC=[N+]=[N-].O=P(O)(O)O>>[N-]=[N+]=CC(=N)OP(=O)(O)O  0.62 ± 0.03  -0.48 ± 0.03
C=P.[N-]=[N+]=CCl>>C=[PH]=N/N=C/Cl  0.66 ± 0.02  -0.51 ± 0.02
C=P.[N-]=[N+]=CCCl>>CP[N-][N+]#CCCl  0.86 ± 0.02  -0.46 ± 0.02
C#CC(N)=C=O.O=C1OC12CP2>>C#C[C@](N)(C=O)P1C[C@]12OC2=O  0.92 ± 0.09  -1.26 ± 0.04
COC=[N+]=[N-].[SiH4]>>CO/C=N\N[SiH3]  1.02 ± 0.02  -2.43 ± 0.02
CC1(F)CCC1.O[C]C1=NS1>>C[C@]1(F)CC[C@H]1[C@@H](O)C1=NS1  1.04 ± 0.03  -3.09 ± 0.03
N/N=C(/N)CCl.O=C1CC2ON12>>N/C(=C\Cl)N(N)[C@]1(O)C[C@@H]2ON21  1.05 ± 0.04  -0.10 ± 0.04
C=C(F)c1nc(=S)oo1.F/C=C1\NS1>>C[C@](F)(c1nc(=S)oo1)[C@H](F)C1=NS1  1.12 ± 0.04  -1.42 ± 0.04
Nc1ccccc1.[N-]=[N+]=CN>>N=NC(N)Nc1ccccc1  1.20 ± 0.03  -0.88 ± 0.03
CS.[N-]=[N+]=Cc1ccco1>>CSC(N=N)c1ccco1  1.25 ± 0.03  -0.59 ± 0.03
C/C(S)=C(\N)O.PC1C=CC1>>C[C@](S)(C(=N)O)[C@H]1CC[C@@H]1P  1.37 ± 0.03  -1.54 ± 0.03
C=CN(C)C.[N-]=[N+]=CCO>>CC([N-][N+]#CCO)N(C)C  1.38 ± 0.03  0.05 ± 0.03
P.[N-]=[N+]=CC1CC1>>PN/N=C\C1CC1  1.61 ± 0.02  -1.10 ± 0.02
FC1=CC=CC1.O=c1[nH]c(F)no1>>O=c1onc(F)n1[C@H]1C=C[C@H](F)C1  1.62 ± 0.04  -0.89 ± 0.04
CCC=[N+]=[N-].FB(F)F>>C/C=C\N=[NH+]\[B-](F)(F)F  1.84 ± 0.03  -0.43 ± 0.03
C=[N+]=[N-].CN(C)C>>C=NNCN(C)C  2.07 ± 0.02  -0.74 ± 0.02
C=C=CPC.SCCS>>CP/C=C(/C)SCCS  2.12 ± 0.09  -1.58 ± 0.03
C#N.[N-]=[N+]=CCN>>[N-]=[N+]=CCNC=N  2.21 ± 0.02  -0.73 ± 0.02
C#CC(O)CS.C[SiH2]CBr>>C=C([C@H](O)CS)[Si@@H](C)CBr  2.21 ± 0.03  -2.03 ± 0.03
C=[N+]=[N-].CS>>C=NNCS  2.41 ± 0.02  -0.72 ± 0.02
C=C/C=C\OC.[N-]=[N+]=CC(F)(F)F>>COC/C=C/CC(=[N+]=[N-])C(F)(F)F  2.64 ± 0.04  -0.82 ± 0.04
CP(C)C=[N+]=[N-].c1ccoc1>>CP(C)/C=N/Nc1ccco1  2.86 ± 0.03  -0.59 ± 0.03